Isomers, calculated energies in kJ/mol (electronic energies, gas phase; best shapes found)

C/C(O)=N\C#N  0
CC(=O)N=C=N  17 ± 2
N=C1CC(O)=N1  83 ± 2
C=C(O)N=C=N  89 ± 2

---

C/N=C/OCC(C)(C)N  0
C=NCOCC(C)(C)N  54 ± 3
CCC1(C)NN(C)CO1  71 ± 3
CN1COCC(C)(C)N1  86 ± 3
COCN(C)N=C(C)C  133 ± 3
[CH]N(C)NC(C)(C)CO  241 ± 3
[CH2-][OH+]CN(C)N=C(C)C  464 ± 3

---

CCCC/C=N/S  0
C=NSCCCC  9 ± 9
CCCC/C=[NH+]/[S-]  23 ± 9
CCCCCN=S  72 ± 9

---

C=CC(C)C(=N)N  0
C=C/C(N)=C\CN  61 ± 2
C=CC(N)(N)C=C  77 ± 2
C=C[C@@]1(N)N[C@H]1C  103 ± 2

---

CO[C@@H]1CON[C@H]1N  0
COC(C=N)CON  57 ± 2
CO/C(=C/N)CON  62 ± 2

---

C/C=C(\CF)N=O  0
C[C@H]1[C@@H](F)[C@@H]1N=O  41 ± 2
C[C@@H]1/C(=N/O)[C@@H]1F  51 ± 2